Computed reactions and barriers (gas phase, no zero-point energy; products apart; closed-shell steps only; from a machine-learned potential, ±0.6 kcal/mol)

reactant: CC(C)(CO)[O+:3]1[BH2-:1][CH:2]1C
product: CC(C)(CO)[O:3][BH:1][CH2:2]C
bonds: broken B1–H4, C2–O3; formed C2–H4
barrier: 31.2 kcal/mol
reaction energy: -48.3 kcal/mol

reactant: CC1[BH2-][O+:1]1[C:2](C)(CO)[CH3:3]
product: CC1[BH2-][OH+:1]1.C[C:2](CO)=[CH2:3]
bonds: broken O1–C2, C3–H4; formed O1–H4
barrier: 55.5 kcal/mol
reaction energy: 20.8 kcal/mol

reactant: C[CH:2]1[BH2-:1][O+:3]1[C:4](C)(C)CO
product: C/[CH:2]=[O+:3]\[BH2-:1][C:4](C)(C)CO
bonds: broken B1–C2, O3–C4; formed B1–C4
barrier: 56.5 kcal/mol
reaction energy: -4.8 kcal/mol

reactant: CC1[BH2-][O+:1]1[C:2](C)(C)[CH2:3]O
product: CC1[BH2-][OH+:1]1.C[C:2](C)=[CH:3]O
bonds: broken O1–C2, C3–H4; formed O1–H4
barrier: 60.0 kcal/mol
reaction energy: 16.4 kcal/mol

reactant: CN1C[B:2]([NH2:3])[CH2:1]1
product: CN(C[B:2]=[NH:3])[CH3:1]
bonds: broken C1–B2, N3–H4; formed C1–H4
barrier: 71.1 kcal/mol
reaction energy: 5.2 kcal/mol